Computed reactions, easiest found (gas phase, no zero-point energy; reactants and products apart; ±0.6 kcal/mol)

reaction, reaction energy, barrier (kcal/mol)
FB(F)F.O=C(Cl)C[SiH3]>>FB(F)OC(F)(Cl)C[SiH3]  7.1  24.9
FB(F)F.O=C(Cl)C[SiH3]>>FBF.O=C(Cl)C[SiH2]F  0.5  26.9
FB(F)F.O=C(Cl)C[SiH3]>>F[B-](F)(F)/[O+]=C/C[SiH2]Cl  -37.7  48.0
Cc1ccc(CC(=O)Cl)cc1.FB(F)F>>Cc1ccc(CC(F)(Cl)OB(F)F)cc1  4.7  24.8
FB(F)F.O=C(Cl)CF>>FCC(F)(Cl)OB(F)F  5.3  26.5
FB(F)F.O=C(Cl)CF>>FB(F)Cl.O=C(F)CF  12.8  27.1